Computed activation energies (gas phase, electronic energies; from a machine-learned potential, ±0.7 kcal/mol)

reaction, barrier (kcal/mol)
C=CC/N=C(/N)C(=C)C=C -> C=C/C=N/C(N)=C(\C)C=C | 35.8
C=CC/N=C(/N)C(=C)C=C -> NC1=NCC2CC=C1CC2 | 42.6
C=CC/N=C(/N)C(=C)C=C -> C=CC(=C)C1(N)CCC=N1 | 67.0